Addition: 14 computed examples (electronic energies, gas phase; relative to the pair in contact; machine-learned potential)

(barrier, reaction energy; kcal/mol)
C[C+](C)C.c1ccccc1>>CC(C)(C)C1C=C[CH+]C=C1  1.8 ± 0.4  -1.4 ± 0.4
FC(F)(F)c1ccccc1.[CH2-]C#N>>N#CCC1C=C[C-](C(F)(F)F)C=C1  11.0 ± 0.9  -3.9 ± 0.9
CS(=O)(=O)c1ccccc1.C[S-]>>CSC1C=CC=CC1=S(C)(=O)[O-]  12.6 ± 0.8  10.6 ± 0.9
C=[N+]([O-])[O-].C[Si](C)(C)CN=C=S>>C[Si](C)(C)C/N=C(/[S-])C[N+](=O)[O-]  13.2 ± 0.8  -6.5 ± 0.8
O=[N+]=O.c1ccc(-c2cccs2)cc1>>O=NOC1C=CC(=C2C=CC=[S+]2)C=C1  18.6 ± 2.3  -12.8 ± 2.2
[OH-].c1ccc(-c2ccccc2)cc1>>OC1(c2ccccc2)C=C[CH-]C=C1  20.1 ± 0.6  12.8 ± 0.5
Nc1ccccc1.[CH2-]C#N>>N#CCC1(N)C=C[CH-]C=C1  25.4 ± 0.7  15.2 ± 0.7
C=[NH2+].ClCc1ccccc1>>C[NH2+]C1C=CC=C/C1=C\Cl  25.9 ± 0.8  6.9 ± 0.7
C=[O+]C.FC(F)c1ccccc1>>C=[O+]CC1C=CC=C(C(F)F)C1  26.8 ± 0.9  15.7 ± 0.8
C=[O+]C.COC(=O)c1ccccc1>>C=[O+]CC1C=CC(C(=O)OC)=CC1  30.6 ± 0.6  22.7 ± 0.5
C=[NH2+].c1ccc(C2CC2)cc1>>[NH3+]CC1C=CC=CC1=C1CC1  30.7 ± 0.9  15.2 ± 0.8
C=[O+]C.Fc1ccccc1>>C/[O+]=C\C1(F)C=CCC=C1  42.8 ± 0.7  11.0 ± 0.7
C=[NH2+].Fc1ccccc1>>[NH2+]=C[C@@H]1C=C[C@@H](F)C=C1  45.7 ± 0.6  11.9 ± 0.6
C=[NH2+].Nc1ccccc1>>NC1=CC(C=[NH2+])C=CC1  52.9 ± 0.8  11.1 ± 0.7